Computed barriers and reaction energies (gas phase, no zero-point energy; reactants and products apart; ±0.7 kcal/mol)

reactant: N1S[C:4]1=[S:3].NC1CC([OH:2])=[CH:1]1
product: N[C@@H]1CC(=[O:2])[C@H:1]1[C@@:4]1([SH:3])NS1
bonds: broken O2–H5; formed C1–C4, H5–S3
reaction energy: -40.4 kcal/mol
barrier: 7.0 kcal/mol

reactant: N1S[C:4]1=[S:3].NC1CC([OH:2])=[CH:1]1
product: N[C@H]1CC(=[O:2])[C@@H:1]1[S:3][C@H:4]1NS1
bonds: broken O2–H5; formed C1–S3, H5–C4
reaction energy: -32.9 kcal/mol
barrier: 26.7 kcal/mol

reactant: NC1C[C:2](O)=[CH:1]1.S1C(=[S:3])[NH:4]1
product: N[C@H]1C[C@@H:2](O)[C@@H:1]1[S:3]C1=[N:4]S1
bonds: broken N4–H5; formed C1–S3, C2–H5
reaction energy: -23.5 kcal/mol
barrier: 29.2 kcal/mol

reactant: N1S[C:4]1=[S:3].N[CH:1]1C=[C:2](O)C1
product: N[C:1]1=C[C@@:2](O)([C@:4]2([SH:3])NS2)C1
bonds: broken C1–H5; formed C2–C4, H5–S3
reaction energy: -29.6 kcal/mol
barrier: 30.1 kcal/mol

reactant: NC1CC([OH:2])=[CH:1]1.S=C1NS1
product: NC1CC(=[O:2])[CH2:1]1.S=C1NS1
bonds: broken O2–H3; formed C1–H3
reaction energy: -13.6 kcal/mol
barrier: 43.7 kcal/mol

reactant: NC1C[C:2](O)=[CH:1]1.S=C1S[NH:3]1
product: N[C@H]1C[C@@H:2](O)[C@@H:1]1[N:3]1SC1=S
bonds: broken N3–H4; formed C1–N3, C2–H4
reaction energy: -25.9 kcal/mol
barrier: 47.9 kcal/mol